CN(C)/C=C/C1CO1 with 8 partners: lowest calculated barriers found (gas phase, electronic energies; relative to separate molecules; closed-shell steps only; machine-learned potential, ±3 kJ/mol)

| partner | products | barrier (kJ/mol) | reaction energy (kJ/mol) |
|---|---|---|---|
| hydrogen chloride | CN(C)[C@@H](Cl)C[C@H]1CO1 | 21 | -80 |
| boron trifluoride | C[N+](C)=C/C=C\CO[B-](F)(F)F | 133 | -136 |
| hydrazine | CN(C)[C@@H](C[C@@H]1CO1)NN | 197 | -70 |
| ammonia | CN(C)/C=C/C(O)CN | 222 | -117 |
| methyl vinyl ether | CO[C@@H](C)[C@@H](/C=C1/CO1)N(C)C | 213 | -35 |
| pyrrole | CN(C)[C@@H](C[C@H]1CO1)[C@@H]1C=CC=N1 | 128 | -11 |
| furan | CN(C)[C@@H]1[C@@H]([C@@H]2CO2)[C@H]2C=C[C@@H]1O2 | 127 | -26 |
| hydrogen cyanide | CN(C)C(C=N)/C=C1/CO1 | 202 | 17 |